Computed reactions, easiest found (gas phase, electronic energies; reactants and products apart; machine-learned potential)

C#CCC1CO1.C=CC=C
- C1=CCC(CC2CO2)=CC1: Ea = 25.1 ± 0.4 kcal/mol   ΔE -59.5 ± 0.4 kcal/mol  ([4+2] cycloaddition)
- C=C[C@H](C)C=C=C[C@H]1CO1: Ea = 35.2 ± 0.4 kcal/mol   ΔE -23.4 ± 0.4 kcal/mol  (addition)
- C#CC[C@H]1O[C@H]1C/C=C\C: Ea = 56.4 ± 0.4 kcal/mol   ΔE -23.9 ± 0.4 kcal/mol  (addition)

FC1=C(F)C(Cl)C1
- C=C(F)/C(F)=C/Cl: Ea = 32.4 ± 0.5 kcal/mol   ΔE -8.8 ± 0.5 kcal/mol  (ring opening)
- FC1=CCC1(F)Cl: Ea = 53.6 ± 0.6 kcal/mol   ΔE -2.0 ± 0.5 kcal/mol  ([1,3] shift of a group)
- F[C]/C(F)=C\CCl: Ea = 84.8 ± 0.7 kcal/mol   ΔE 46.3 ± 0.5 kcal/mol
- FC1=C(F)C(Cl)=C1.[H][H]: Ea = 101.8 ± 0.5 kcal/mol   ΔE 78.5 ± 0.5 kcal/mol  (loss of hydrogen)
- FC(F)=C1CC1Cl: Ea = 117.9 ± 0.5 kcal/mol   ΔE 10.6 ± 0.5 kcal/mol

CS.c1ccc(C2CO2)cc1
- CSC(CO)c1ccccc1: Ea = 42.1 ± 2.1 kcal/mol   ΔE -34.7 ± 0.8 kcal/mol
- CS[C@@H]1C=C[C@@H]([C@H]2CO2)C=C1: Ea = 50.4 ± 0.9 kcal/mol   ΔE 11.3 ± 0.8 kcal/mol  (addition)
- CS[C@H]1C=CC=C([C@@H]2CO2)C1: Ea = 55.8 ± 0.8 kcal/mol   ΔE 9.8 ± 0.8 kcal/mol  (addition)
- CS[C@H]1CC=CC=C1[C@@H]1CO1: Ea = 57.7 ± 2.2 kcal/mol   ΔE 10.0 ± 0.8 kcal/mol  (addition)
- CS[C@]1([C@@H]2CO2)C=CC=CC1: Ea = 59.7 ± 2.2 kcal/mol   ΔE 12.9 ± 0.8 kcal/mol  (addition)
- CS[C@H]1C=CCC=C1[C@H]1CO1: Ea = 64.3 ± 2.2 kcal/mol   ΔE 9.4 ± 0.8 kcal/mol  (addition)
- SC[C@H]1C=CCC=C1[C@@H]1CO1: Ea = 73.3 ± 0.8 kcal/mol   ΔE 10.5 ± 0.8 kcal/mol  (addition)
- SCC1(C2CO2)C=CCC=C1: Ea = 73.5 ± 0.8 kcal/mol   ΔE 12.0 ± 0.8 kcal/mol  (addition)
- CS[C@H]1[C@H]2C=C([C@H]3CO3)C[C@H]21: Ea = 75.0 ± 1.0 kcal/mol   ΔE 22.2 ± 0.8 kcal/mol

Br.CC#CC1CO1
- CC(Br)=C=CCO: Ea = 13.3 ± 0.5 kcal/mol   ΔE -30.5 ± 0.5 kcal/mol
- C/C=C(/Br)C1CO1: Ea = 38.0 ± 0.5 kcal/mol   ΔE -30.0 ± 0.5 kcal/mol  (addition)
- COC=C=C(C)Br: Ea = 42.8 ± 0.5 kcal/mol   ΔE -23.4 ± 0.5 kcal/mol